Ring closure (ring of 5): 4 computed examples (gas phase, electronic energies; closed-shell steps only)

barrier, reaction energy in kcal/mol
C=Nc1cnc(C#N)o1>>N#CC12CN=C(C=N1)O2  87 ± 1  +72 ± 1
CC=C=N/C=C\C(C)O>>C[C@@H](O)[C@H]1[CH-][N+]#C[C@@H]1C  58 ± 1  +41 ± 2
CC(=C=O)CCNO>>CC1=C([O-])[NH+](O)CC1  3 ± 1  -4 ± 1
C=NC(=C)/C(N)=C(/C)CO>>C=C1[N-]CC(C)(CO)C1=[NH2+]  35 ± 1  +17 ± 2